Lowest calculated barriers found (electronic energies, gas phase; reactants and products apart; closed-shell steps only; from a machine-learned potential)

From C=C1CCSC(C)=N1
- C=C1CCSC(=C)N1: Ea = 2.80 ± 0.02 eV, ΔE 0.45 ± 0.02 eV  ([1,3] hydrogen shift)
- CC12CC(=N1)CCS2: Ea = 2.98 ± 0.02 eV, ΔE 2.08 ± 0.02 eV  (ring closure (ring of 4))
- C=C.C=C=NC(C)=S: Ea = 3.01 ± 0.02 eV, ΔE 2.41 ± 0.03 eV  (retro-[4+2] cycloaddition)
- C=C=NC(=C)CCS: Ea = 3.06 ± 0.03 eV, ΔE 1.55 ± 0.02 eV
- CC(=S)N=C1CCC1: Ea = 3.19 ± 0.02 eV, ΔE 0.94 ± 0.02 eV  ([1,5] shift of a group)
- C=C(CC=S)/N=C/C: Ea = 3.31 ± 0.02 eV, ΔE 1.16 ± 0.03 eV
- C=CC(=C)/N=C(/C)S: Ea = 3.38 ± 0.09 eV, ΔE 0.84 ± 0.02 eV
- C=C1CC=[S+]C(C)[N-]1: Ea = 3.79 ± 0.09 eV, ΔE 2.63 ± 0.09 eV  (hydrogen shift)
- C=CC(=C)NC(C)=S: Ea = 3.85 ± 0.02 eV, ΔE 0.59 ± 0.02 eV
- C=C1CCSC2CN12: Ea = 4.73 ± 0.09 eV, ΔE 1.37 ± 0.02 eV

* * *

From C1=CC2C=CC12.S=NCCS
- SC/C=N/S[C@@H]1C[C@H]2C=C[C@H]21: Ea = 0.46 ± 0.09 eV, ΔE -2.17 ± 0.09 eV  (addition)